Lowest calculated barriers found (electronic energies, gas phase; products apart; closed-shell steps only; from a machine-learned potential)

reactant: C=CC#CO[SiH](C)Cl
product: CC=C=C1O[Si]1(C)Cl
barrier: 246 ± 2 kJ/mol
reaction energy: 36 ± 2 kJ/mol

reactant: C=CC#CO[SiH](C)Cl
product: C=CC=C=O.C=[SiH]Cl
barrier: 260 ± 2 kJ/mol
reaction energy: 216 ± 2 kJ/mol

reactant: C=CC#CO[SiH](C)Cl
product: CCC=C=C1O[SiH]1Cl
barrier: 457 ± 2 kJ/mol
reaction energy: 94 ± 2 kJ/mol


reactant: CNBOCC(C)P
product: C=CC.CNBOP
barrier: 284 ± 2 kJ/mol
reaction energy: 45 ± 2 kJ/mol

reactant: CNBOCC(C)P
product: CNB1CC(P)CO1.[H][H]
barrier: 293 ± 2 kJ/mol
reaction energy: 47 ± 2 kJ/mol

reactant: CNBOCC(C)P
product: BNC.CC(P)C=O
barrier: 298 ± 2 kJ/mol
reaction energy: 192 ± 2 kJ/mol

reactant: CNBOCC(C)P
product: C=C(C)P.CNBO
barrier: 302 ± 3 kJ/mol
reaction energy: 47 ± 2 kJ/mol

reactant: CNBOCC(C)P
product: CC=P.CNBOC
barrier: 366 ± 2 kJ/mol
reaction energy: 104 ± 2 kJ/mol

reactant: CNBOCC(C)P
product: C.CNBOCC=P
barrier: 391 ± 9 kJ/mol
reaction energy: 88 ± 2 kJ/mol